Loss of hydrogen bromide, calculated (gas phase, electronic energies; products apart, ions in contact; closed-shell steps only)

(barrier, reaction energy; kJ/mol)
- CC1(Br)CCSC1 → Br.C=C1CCSC1: 213 ± 2, 100 ± 2
- Br[C@@]12CCC[C@@H]1N2 → Br.C1CC2=NC2C1: 267 ± 2, 194 ± 2
- CC([OH2+])Br → Br.CC=[OH+]: 108 ± 1, -10 ± 1
- CCCC(S)(Br)PC → Br.CCCC(=S)PC: 143 ± 2, 52 ± 3
- CC1(Br)CCSC1 → Br.CC1=CSCC1: 216 ± 2, 81 ± 2
- C/C=C(\OBr)SON → Br.C=CC(=O)SON: 50 ± 9, -132 ± 2
- NCN=C=C(Br)Br → Br.N/C=N\C#CBr: 254 ± 2, 54 ± 2
- C=CCC(CC)N(Br)OC → Br.C=CC/C(CC)=N\OC: 129 ± 9, -52 ± 3
- CC(Br)C1=C(P)C(=O)C1 → Br.C/C=C1/CC(=O)C1=P: 163 ± 3, 79 ± 3
- CC1(Br)CCSC1 → Br.CC1=CCSC1: 212 ± 2, 82 ± 2